Calculated relative energies of isomers, eV (gas phase, no zero-point energy; best shapes found; ±0.03 eV)

CC1(C)SS[C@H](O)[C@@H](Cl)[C@@H]1N < CC(C)(SSC=O)C(N)CCl < CC(C)(S)[C@@H](N)[C@H](Cl)C(O)=S < CC(C)(SS)[C@@H](N)[C@H](Cl)C=O < CC(C)(SS)C(N)/C(Cl)=C/O
0.00, 0.25, 0.48, 0.60, 0.70

---

C/C(=N\S)C(O)S < C/C(CS)=[N+](/O)[S-] < C/C(=C/S)N(O)S
0.00, 1.48, 1.93